Isomers, calculated energies in kcal/mol (gas phase, no zero-point energy; best shapes found; from a machine-learned potential, ±0.6 kcal/mol)

C=CCC/C(C=C=O)=N/CC  0.0
C/C=N/[C@]12CC[C@@H]1CC(=O)C2  3.9
C/C=N/[C@]1(C=C=O)CC[C@@H]1C  4.2

---

C=C(Cl)C1COC(=N)C1  0.0
C=C(Cl)C(=C)CC(=N)O  4.3
C=C(Cl)C(CO)CC#N  5.2
C=C(Cl)C(C=O)CC=N  16.4
C=C(Cl)C(C)COC#N  19.9
C=C(Cl)C(C=C=N)CO  31.8

---

NC1=C(N)C(=O)C(F)=C1  0.0
N=C1C=C(F)C(O)C1=N  5.1
N=C1C=C(F)C(O)=C1N  5.6
N=C1C(N)=CC(F)=C1O  7.4

---

CCC(=O)SC(=S)C(=S)Br  0.0
CCC(=S)OC(=S)C(=S)Br  10.3
C/C=C1\OSC(Br)C(=S)S1  15.3
CCC(=S)OSC(Br)=C=S  25.2